Computed barriers and reaction energies (electronic energies, gas phase; relative to separate molecules; ±0.5 kcal/mol)

OC[C:4](CO)=[CH2:3].c1no[cH:2]c1[OH:1] → OC[CH:4](CO)[CH2:3][CH:2]1ON=CC1=[O:1] (addition): broken O1–H5; formed C2–C3, H5–C4; Ea = 29.0 kcal/mol, ΔE = -23.1 kcal/mol

C#C/C=C/[C:1]#[N+:2][BH3-:3] → C#C/C=C/[C:1]1=[NH+:2][BH2-:3]1 (rearrangement): broken B3–H4; formed C1–B3, N2–H4; Ea = 47.1 kcal/mol, ΔE = +6.6 kcal/mol

C#C/[CH:1]=C/C#[N+][BH3-:2] → C#C[CH2:1]C=C=N[BH2:2] ([1,5] hydrogen shift): broken B2–H3; formed C1–H3; Ea = 47.4 kcal/mol, ΔE = -12.6 kcal/mol